Easiest reactions found, calculated (gas phase, no zero-point energy; relative to the pair in contact; products in contact; closed-shell steps only; machine-learned potential, ±2 kJ/mol)

From CS(=O)([O-])=C=[N+]=[N-].N
- CS(=O)[O-].[N-]=[N+]=[C-][NH3+]: barrier 323 kJ/mol, energy change 122 kJ/mol